Calculated reactions (gas phase, no zero-point energy; relative to separate molecules; closed-shell steps only)

product, barrier (kcal/mol)

CCOC(F)=C=NC
C/N=C\C(=O)F.C=C	33.6 ± 0.6
CN[C]C1(F)CCO1	56.7 ± 0.6
C=N/C=C(/F)OCC	69.0 ± 0.6
C=NC#COCC.F	73.9 ± 0.6

ON(CS)C1=CC1
O[N+](C[S-])=C1CC1	27.0 ± 0.5
C=S.ON=C1CC1	32.5 ± 0.5
[O-][N+](CS)=C1CC1	37.8 ± 0.5
O[NH+](C[S-])C1=CC1	38.1 ± 0.5
C1=CCSCN=1.O	46.5 ± 0.6

CN[C@@]1(C)[C@H](C)N=C(N)N1N
CNC1(C)C(C)N=C([NH-])[NH+]1N	60.3 ± 0.8

C/C(S)=N/C(=O)C#CO
CC(=S)/N=C(\O)C#CO	4.0 ± 0.6
CC(=S)NC(O)=C=C=O	30.6 ± 0.6
CC1=NC(=O)C([C]O)S1	35.8 ± 0.6
C/C(S)=N/C(O)=C=C=O	35.9 ± 0.6
C/C(S)=N/C(=O)C=C=O	60.7 ± 0.6

CCNC=N
CC/N=C/N	47.6 ± 0.4
C=C.N=CN	57.3 ± 0.4
CCN=C=N.[H][H]	96.2 ± 0.4
C/C=N/C=N.[H][H]	97.4 ± 0.3
CCNC#N.[H][H]	106.0 ± 0.4

CCC[C@@]1(C)C[C@H]1F
C=C(CCC)CCF	67.4 ± 0.6
C=C(F)C(C)CCC	68.8 ± 0.6
CCCC(C)/C=C/F	69.5 ± 2.1
CCCC(C)/C=C\F	70.8 ± 2.1

C[C@@H]1CS[C@H](O)O1
CC(O)CSC=O	43.6 ± 0.5

CC[C@@](C)(CF)[C@@H](C)OC
C=CC(C)(CC)CF.CO	67.3 ± 0.7
CC[C@@]1(C)CCO[C@@H]1C.F	84.2 ± 0.7
C=C(CC)CF.C[CH-][OH+]C	107.3 ± 0.7

N=CC(N)OC#CC=O
N=CC=N.O=C=CC=O	13.1 ± 0.6

CSC(O)C(C)C
CC(C)C=O.CS	48.2 ± 0.5
CSC=C(C)C.O	67.9 ± 0.5
CCC.CSC=O	88.8 ± 0.5
CS[C@@H](C)[C@@H](C)O	97.6 ± 0.5

C/C(C=O)=C\Cl.F[C@@H]1CO[C@H]1Br
C/C(=C/O)[C@@H](Cl)[C@@]1(F)CO[C@H]1Br	54.3 ± 0.8

C=C(C)C(=O)C1=NNC1S
C=C(C)C(=O)/C(C=S)=N/N	32.3 ± 0.7
C=C(C)C(=O)/C(=C/S)N=N	34.3 ± 0.7
C=C(C)C(=O)C#N.N=CS	41.4 ± 2.1
C=C(C)C(=O)[C@@H]1N=[NH+][C@H]1[S-]	46.5 ± 0.7
C=C(C)C([O-])=C=N/[NH+]=C\S	51.2 ± 0.7
C=C(C)C(O)=C=NNC=S	53.1 ± 0.7
C=C(C)/C(O)=C1\N=NC1S	60.1 ± 0.7
C[C@@H]1CS[C@@H]2NN=C2C1=O	63.7 ± 0.7